Calculated barriers for different R in [R]C=CC(=O)OC (loss of formaldehyde) (gas phase, electronic energies; products apart; closed-shell steps only; lowest routes found)

R = difluoromethyl: COC(=O)/C=C/C(F)F → C=O.O[C]/C=C/C(F)F

| R | barrier (kcal/mol) | reaction energy (kcal/mol) |
|---|---|---|
| isopropyl | 107.2 ± 0.4 | +89.8 ± 0.4 |
| difluoromethyl | 105.9 ± 0.6 | +87.0 ± 0.6 |
| dimethylphosphino | 107.2 ± 0.7 | +87.2 ± 0.6 |
| H | 104.9 ± 0.2 | +83.7 ± 0.2 |
| fluoromethyl | 104.5 ± 0.6 | +87.3 ± 0.6 |
| aminomethyl | 104.7 ± 0.6 | +87.1 ± 0.6 |